Computed reactions and their energies (gas phase, electronic energies; products apart; from a machine-learned potential, ±0.6 kcal/mol)

CCC(C)C(/C(C)=C\[SH:2])=[O:1] → CCC(C)/C(=C(\C)C=[S:2])[OH:1] ([1,5] hydrogen shift): broken S2-H3; formed O1-H3; energy change -1.1 kcal/mol

CC[CH:1](C)[C:2](=O)/C(C)=C\[SH:3] → CC(C=[S:3])=[C:2]=O.CC[CH2:1]C (fragmentation): broken C1-C2, S3-H4; formed C1-H4; energy change 23.0 kcal/mol

CC([C:1]#[C:2]F)/[CH:3]=C/[OH:4] → C[C@H]1/[C:1](=[CH:2]\F)[C@H:3]1C=[O:4] (rearrangement): broken O4-H5; formed C1-C3, C2-H5; energy change -21.7 kcal/mol

C[CH:1](/C=C/O)[C:2]#CF → C[C:1](/C=C/O)=[CH:2]/[C]F ([1,2] hydrogen shift): broken C1-H3; formed C2-H3; energy change 9.8 kcal/mol

C[CH:1](/C=[CH:4]/O)[C:2]#[C:3]F → C[C:1]1=C[CH:4](O)[C:3](F)=[CH:2]1 (rearrangement): broken C1-H5; formed C2-H5, C3-C4; energy change -46.0 kcal/mol

CC(C#CF)/[CH:1]=C/[OH:2] → CC(C#CF)[CH2:1]C=[O:2] ([1,3] hydrogen shift): broken O2-H3; formed C1-H3; energy change -8.4 kcal/mol